Easiest reactions found, calculated (gas phase, electronic energies; products apart; closed-shell steps only; machine-learned potential)

# CC(C)(C)c1cc[nH]n1

| product | barrier (eV) | reaction energy (eV) |
|---|---|---|
| CC(C)(C)c1ccn[nH]1 | 2.16 ± 0.03 | 0.01 ± 0.03 |
| CC(C)(C)C1=CCN=N1 | 2.31 ± 0.03 | 1.09 ± 0.03 |
| CC(C)(C)C1=NC1C=N | 3.47 ± 0.09 | 1.73 ± 0.03 |
| CC(C)(C)C1=N[NH2+][C-]=C1 | 3.80 ± 0.03 | 2.95 ± 0.03 |


# C[Si](C)(C)c1cc(C=O)[nH]n1

| product | barrier (eV) | reaction energy (eV) |
|---|---|---|
| C[Si](C)(C)c1cc(C=O)n[nH]1 | 2.26 ± 0.03 | -0.06 ± 0.03 |
| C[Si](C)(C)c1cc[nH]n1.[C-]#[O+] | 3.98 ± 0.04 | 0.20 ± 0.03 |


# C=CCc1cc(C(C)=O)n[nH]1

| product | barrier (eV) | reaction energy (eV) |
|---|---|---|
| C=CCc1cc(C(=C)O)n[nH]1 | 3.07 ± 0.03 | 0.44 ± 0.03 |
| CC(=O)c1cc2n(n1)CCC2 | 3.56 ± 0.09 | -0.53 ± 0.03 |
| C=C=O.C=CCc1ccn[nH]1 | 3.94 ± 0.03 | 1.43 ± 0.03 |


# FC(F)(F)Oc1cc[nH]n1

| product | barrier (eV) | reaction energy (eV) |
|---|---|---|
| FC(F)(F)Oc1ccn[nH]1 | 2.23 ± 0.03 | 0.13 ± 0.03 |
| FC(F)(F)OC1=CCN=N1 | 2.33 ± 0.03 | 1.16 ± 0.03 |
| Fc1cc[nH]n1.O=C(F)F | 3.47 ± 0.03 | 0.44 ± 0.03 |
| O=c1cc[nH]n1C(F)(F)F | 3.59 ± 0.03 | 0.31 ± 0.03 |
| FC(F)(F)OC1=N[NH2+][C-]=C1 | 3.80 ± 0.03 | 2.91 ± 0.03 |


# COCc1cc(N)[nH]n1

| product | barrier (eV) | reaction energy (eV) |
|---|---|---|
| COCc1cc(N)n[nH]1 | 2.03 ± 0.03 | -0.10 ± 0.03 |
| COCC1=CC(N)N=N1 | 2.44 ± 0.03 | 1.26 ± 0.03 |
| C=C1C=C(N)NN1.C=O | 2.90 ± 0.03 | 1.58 ± 0.03 |
| COCC1=N[NH2+]C([NH-])=C1 | 3.24 ± 0.03 | 1.74 ± 0.03 |
| COCC1=NNC(=N)C1 | 3.50 ± 0.03 | 0.55 ± 0.03 |
| CO/C=C1\C=C(N)NN1 | 3.53 ± 0.03 | 1.29 ± 0.03 |


# CSc1cc(OC(C)=O)n[nH]1

| product | barrier (eV) | reaction energy (eV) |
|---|---|---|
| CSc1cc(OC(C)=O)[nH]n1 | 2.18 ± 0.03 | 0.01 ± 0.03 |
| CSC1C=C(OC(C)=O)N=N1 | 2.41 ± 0.03 | 1.20 ± 0.03 |


# CC(=O)Cc1cc(C(N)=O)n[nH]1

| product | barrier (eV) | reaction energy (eV) |
|---|---|---|
| CC(=O)Cc1cc(C(=N)O)n[nH]1 | 2.06 ± 0.04 | 0.58 ± 0.04 |
| C/C(O)=C/c1cc(C(N)=O)n[nH]1 | 3.31 ± 0.04 | 0.26 ± 0.04 |


# OCCc1cc(CF)n[nH]1

| product | barrier (eV) | reaction energy (eV) |
|---|---|---|
| OCCc1cc(CF)[nH]n1 | 2.34 ± 0.03 | 0.04 ± 0.03 |
| C=C1CC(CF)=NN1.C=O | 2.43 ± 0.03 | 2.01 ± 0.03 |
| C=Cc1cc(CF)n[nH]1.O | 3.07 ± 0.03 | 0.57 ± 0.03 |
| FCC1=NN[C@@H]2CCO[C@@H]12 | 4.18 ± 0.09 | 1.76 ± 0.03 |


# CC#Cc1cc([SiH3])n[nH]1

| product | barrier (eV) | reaction energy (eV) |
|---|---|---|
| CC#CC1C=C([SiH3])N=N1 | 2.53 ± 0.03 | 1.45 ± 0.03 |
| C=C=C=C1CC([SiH3])=NN1 | 3.43 ± 0.03 | 1.55 ± 0.03 |


# N#CCc1ccn[nH]1

| product | barrier (eV) | reaction energy (eV) |
|---|---|---|
| N#CCc1cc[nH]n1 | 2.15 ± 0.02 | -0.08 ± 0.02 |
| N#CCC1C=CN=N1 | 2.47 ± 0.03 | 1.19 ± 0.02 |
| N=C1CC2=CC=NN12 | 3.33 ± 0.02 | 1.43 ± 0.02 |
| C1=NC1c1ccn[nH]1 | 3.42 ± 0.09 | 1.78 ± 0.02 |
| N#CCC(=N)C=C=N | 3.87 ± 0.02 | 0.97 ± 0.02 |
| C#N.C=C1C=CN=N1 | 4.02 ± 0.09 | 2.25 ± 0.02 |


# COCc1cc[nH]n1

| product | barrier (eV) | reaction energy (eV) |
|---|---|---|
| COCc1ccn[nH]1 | 2.20 ± 0.03 | 0.00 ± 0.02 |
| C=C1C=CNN1.C=O | 3.04 ± 0.02 | 1.81 ± 0.02 |
| CO/C=C1\C=CNN1 | 3.68 ± 0.03 | 1.53 ± 0.02 |
| COCC1=N[NH2+][C-]=C1 | 3.86 ± 0.02 | 3.06 ± 0.02 |


# Oc1ccn[nH]1

| product | barrier (eV) | reaction energy (eV) |
|---|---|---|
| Oc1cc[nH]n1 | 2.12 ± 0.02 | -0.17 ± 0.02 |
| OC1C=CN=N1 | 2.54 ± 0.02 | 1.35 ± 0.02 |
| [O-]C1=CC=N[NH2+]1 | 2.80 ± 0.02 | 1.01 ± 0.02 |
| O=C1CC=NN1 | 2.96 ± 0.02 | -0.07 ± 0.02 |
| [OH2+]c1cc[n-]n1 | 3.26 ± 0.02 | 2.99 ± 0.02 |
| N=C=CC(=N)O | 3.61 ± 0.09 | 0.47 ± 0.02 |